Loss of hydrogen bromide: 6 computed examples (gas phase, electronic energies; products apart; closed-shell steps only; ±0.6 kcal/mol)

(barrier, reaction energy; kcal/mol)
O=C(Br)/C=C\C(O)CF → Br.O=C1C=CC(CF)O1: 20.5, -4.8
NC#COC(O)Br → Br.NC#COC=O: 25.9, 1.9
C=CC(F)(Br)C(=C)N → Br.N=C1CCC=C1F: 38.3, -5.3
C=C=C(CC)CC(C)(Br)Br → Br.C=C=C(/C=C(/C)Br)CC: 50.7, 17.2
O=C(F)/C=C/C(O)Br → Br.O=C(F)C=C=CO: 53.2, 34.9
C=COC(C)C(=O)/C=C(/C)Br → Br.C=C=CC(=O)C(C)OC=C: 70.5, 32.1